Loss of hydrogen: 6 computed examples (electronic energies, gas phase; products apart; closed-shell steps only; machine-learned potential, ±0.03 eV)

(reaction energy, barrier; eV)
CC[B-](C)(C=O)[SH+]C1=COCO1 → CC[B-](C)(C#[O+])SC1=COCO1.[H][H]: -0.34, 1.00
CN[C@@H]([SiH2]O)[C@@H](C=O)CO → CN[C@@H]1[C@@H](C=O)CO[Si@@H]1O.[H][H]: -0.55, 1.83
[BH3-]O[P+](O)(O)OCC(C)=O → BOP(=O)(O)OCC(C)=O.[H][H]: -0.12, 2.08
NC([SiH3])C(=O)CCl → O=C(CCl)C1N[SiH2]1.[H][H]: +1.34, 3.46
NC(O)CCBr → NC(=O)CCBr.[H][H]: +0.36, 3.50
N=C/C(S)=C(\N)Cl → N=CC(=S)C(=N)Cl.[H][H]: +1.77, 3.90